Partners for CC(=N)C(C)(C)C: lowest computed barriers found (electronic energies, gas phase; reactants and products apart; closed-shell steps only; machine-learned potential, ±0.7 kcal/mol)

| partner | products | barrier (kcal/mol) | reaction energy (kcal/mol) |
|---|---|---|---|
| dimethylamine | C.CN(C)C(=N)C(C)(C)C | 82.4 | -4.3 |
| phosphine | CC(NP)C(C)(C)C | 57.3 | -17.6 |
| formic acid | CC(C)(C)C(C)(N)OC=O | 4.4 | -13.6 |
| acetic acid | CC(=O)OC(C)(N)C(C)(C)C | 6.3 | -10.3 |
| nitrone | CN1CNC(C)(C(C)(C)C)O1 | 17.4 | -24.8 |
| phosphaethene | C=C(NPC)C(C)(C)C | 20.1 | -29.4 |